Calculated start, saddle point and product (gas phase, no zero-point energy; from a machine-learned potential, ±0.4 kcal/mol)

N[C@@H]1[C@H](N)[C@@H]1S → NCC(N)C=S

Start (Å)
N -1.18 -1.11 0.32
C -0.88 0.29 0.37
C 0.17 0.79 -0.58
N 0.74 -0.18 -1.47
C 0.49 0.70 0.90
S 1.59 -0.54 1.52
H -2.16 -1.28 0.47
H -0.91 -1.47 -0.59
H -1.70 0.94 0.63
H 0.05 1.79 -0.98
H 0.92 0.23 -2.38
H 1.61 -0.54 -1.10
H 0.53 1.63 1.45
H 0.67 -1.52 1.46

Saddle point (Å), 71.0 kcal/mol above the start
N -1.26 -1.13 0.50
C -1.10 0.46 0.32
C 0.30 0.66 -0.21
N 0.61 -0.22 -1.34
C 1.29 0.50 0.90
S 2.60 -0.46 0.92
H -2.18 -1.45 0.27
H -0.51 -1.61 -0.01
H -1.86 0.79 -0.38
H 0.35 1.73 -0.47
H 0.22 0.14 -2.19
H 1.61 -0.33 -1.45
H 1.05 1.10 1.77
H -1.19 -0.43 1.39

Product (Å), -9.1 kcal/mol from the start
N -1.23 -1.14 0.53
C -1.10 0.27 0.21
C 0.35 0.56 -0.16
N 0.69 -0.14 -1.39
C 1.25 0.16 0.98
S 2.69 -0.55 0.85
H -2.19 -1.39 0.70
H -0.90 -1.68 -0.26
H -1.73 0.61 -0.62
H 0.46 1.65 -0.24
H 0.45 0.42 -2.20
H 1.69 -0.33 -1.42
H 0.86 0.43 1.96
H -1.36 0.86 1.09

Changing bonds at start, saddle and product (Å; atoms numbered as listed): C2–C5 1.52, 2.46, 2.47; S6–H14 1.35, 3.82, 4.30; C2–H14 2.62, 1.39, 1.09